Calculated reaction energies (gas phase, electronic energies; relative to the pair in contact; products in contact; from a machine-learned potential, ±0.03 eV)

**N=COc1ccccc1.[F-]**
→ F.Oc1ccccc1.[C-]#N: ΔE = -1.41 eV
→ F.N#C[O-].c1ccccc1: ΔE = -1.91 eV